Isomers by computed energy, kcal/mol (gas phase, no zero-point energy; best shapes found; ±0.6 kcal/mol)

isomer,energy
C=CC1(C=O)SC1=C,0.0
C#C[C@]1(C=O)S[C@@H]1C,7.2
C#CC(S)(C=C)C=O,16.0
C#C[C@]1(C=C)S[C@@H]1O,16.9
O=CC12C=CC[C-]1[SH+]2,38.0

isomer,energy
C=C(O)/N=C(\Cl)[SiH](N)O,0.0
C=C(O)/N=C(\Cl)O[SiH2]N,10.1
NO[SiH2]C1(Cl)CC(O)=N1,74.1
C=C(O)/N=C(\Cl)[SiH2]ON,75.6
C/C(O)=N\C(Cl)=[SiH]/ON,93.1

isomer,energy
N#C/C=C(\F)S,0.0
N#C/C(S)=C\F,3.2
N#C[C@H]1S[C@H]1F,3.7

isomer,energy
C=CC(=C)C=S,0.0
S=CC1=CCC1,6.1
C1=C2CCC2S1,27.7

isomer,energy
CO[C@H]1C[C@H](C)B(C)O1,0.0
CO[C@H]1C[C@@H](C)B(C)O1,0.3
C/[O+]=C1/CC(C)[BH-](C)O1,23.8

isomer,energy
C#Cc1cc(C(C)(C)C)n[nH]1,0.0
C#Cc1cc(C(C)(C)C)[nH]n1,0.9
C#CC1C=C(C(C)(C)C)N=N1,31.4
C#Cc1c[c-][n+](C(C)(C)C)[nH]1,51.7